Addition, calculated barrier and reaction energy (gas phase, no zero-point energy; relative to separate molecules; closed-shell steps only)

(barrier, reaction energy; kcal/mol)
- C/C=C/CCCl.N=C=C=CO → C[C@@H](/C=C/CCl)[C@@H](O)C=C=N: 32.3 ± 0.8, -29.9 ± 0.8
- N=C=CCOS.O=Cc1ccon1 → N#C[C@@H](COS)[C@@H]1CON=C1C=O: 33.3 ± 0.9, -28.9 ± 0.9
- NSOC(=O)O.O=c1ccnno1 → NSOC(=O)OC1CC(=O)ON=N1: 36.5 ± 1.0, -9.8 ± 0.9
- CC1=CC1[SiH3].NCC(N)O → C[C-]1C[C@@H]1[SiH2][NH2+]C[C@@H](N)O: 36.7 ± 0.7, 17.4 ± 0.7
- C/C=C(/F)Cl.O=C1OC1(F)S → C=C[C@@](F)(Cl)[C@@]1(O)O[C@]1(F)S: 38.5 ± 0.8, -16.8 ± 0.8
- C=C1CNCO1.C[C@@H]1O[C@H]1N=O → C[C@@H]1O/C1=N/OC[C@H]1CNCO1: 39.4 ± 2.2, -17.3 ± 0.8
- C/C=C(\O)[SiH3].CC#CC → C=C=C(C)C(O)([SiH3])CC: 40.4 ± 0.6, -15.3 ± 0.6
- CC(=O)C(=O)P.PC(S)/C=C\Br → C=C(O[C@@H](CBr)[C@@H](P)S)C(=O)P: 40.7 ± 0.8, -6.6 ± 0.8
- CC(=S)OC#N.O=C(F)SSF → C=C(OC#N)SOC(F)SSF: 59.5 ± 0.8, 28.0 ± 0.8
- CN1CC1CO.NC1=CCSN1 → CN1C[C@@H]1CO[C@@H]1CSN[C@H]1N: 67.8 ± 0.8, -9.7 ± 0.8